Computed reactant, transition state and product (electronic energies, gas phase; from a machine-learned potential, ±0.4 kcal/mol)

C#CCCC(O)(O)C1CC1 → C#CCCC(=O)C1CC1.O (loss of water)

Reactant (Å):
C -0.389 0.503 0.667
O -1.109 1.714 0.600
O -0.132 0.165 2.013
C 0.971 0.678 0.004
C -1.240 -0.557 0.013
C -2.087 -0.235 -1.179
C -2.738 -0.509 0.150
C 1.847 -0.574 0.037
C 3.177 -0.312 -0.507
C 4.266 -0.063 -0.959
H -0.593 2.371 1.074
H -0.978 -0.056 2.412
H 1.491 1.486 0.522
H 0.806 0.996 -1.025
H -0.791 -1.538 0.046
H -2.088 0.789 -1.515
H -2.170 -0.984 -1.952
H -3.255 -1.446 0.280
H -3.161 0.339 0.663
H 1.937 -0.924 1.065
H 1.384 -1.376 -0.539
H 5.230 0.146 -1.352

Transition state (Å), 43.3 kcal/mol above it:
C -0.438 -0.598 -0.392
O -0.877 -1.772 -0.795
O -1.209 0.185 -1.750
C 1.021 -0.306 -0.638
C -1.056 -0.020 0.835
C -1.275 -0.992 1.971
C -2.446 -0.459 1.210
C 1.425 1.163 -0.525
C 2.838 1.354 -0.844
C 4.006 1.483 -1.109
H -1.349 -0.993 -1.695
H -2.018 0.594 -1.421
H 1.574 -0.906 0.088
H 1.266 -0.691 -1.626
H -0.763 0.984 1.102
H -1.096 -0.628 2.970
H -0.998 -2.015 1.774
H -2.929 -1.148 0.535
H -3.079 0.271 1.690
H 0.815 1.756 -1.208
H 1.244 1.538 0.483
H 5.035 1.602 -1.344

Product (Å), at -0.3 kcal/mol:
C -0.238 -0.741 0.192
O -1.041 -1.386 -0.464
O -0.675 -0.518 -3.131
C 1.019 -0.176 -0.418
C -0.487 -0.437 1.619
C -1.277 -1.457 2.414
C -1.927 -0.183 2.023
C 0.793 1.302 -0.779
C 2.022 1.928 -1.258
C 3.051 2.419 -1.646
H -0.922 -1.017 -2.340
H -1.146 -0.932 -3.853
H 1.839 -0.253 0.296
H 1.268 -0.733 -1.319
H 0.283 0.115 2.136
H -0.986 -1.595 3.442
H -1.559 -2.344 1.869
H -2.642 -0.222 1.215
H -2.094 0.569 2.777
H 0.028 1.361 -1.554
H 0.429 1.849 0.093
H 3.949 2.860 -2.001

Changing bonds at start, saddle and product (Å; atoms numbered as listed): C1–O3 1.41, 1.75, 3.36; O2–H11 0.96, 1.28, 1.92; O3–H11 2.44, 1.19, 0.97